Computed reactions, easiest found (gas phase, no zero-point energy; products apart; closed-shell steps only)

Reactant: COC/[O+]=C\CC(F)F
Product: C[OH+]CO/C=C\C(F)F
Barrier: 33 ± 1 kcal/mol
Reaction energy: +7 ± 1 kcal/mol


Reactant: CC1=NO[C@@H]2[C@@H](C)[C@H]12
Product: CC1=CONC(C)=C1
Barrier: 52 ± 1 kcal/mol
Reaction energy: +4 ± 1 kcal/mol

Reactant: CC1=NO[C@@H]2[C@@H](C)[C@H]12
Product: C=C1NO[C@@H]2[C@@H](C)[C@H]12
Barrier: 72 ± 1 kcal/mol
Reaction energy: +19 ± 1 kcal/mol

Reactant: CC1=NO[C@@H]2[C@@H](C)[C@H]12
Product: C=CC1CON=C1C
Barrier: 76 ± 1 kcal/mol
Reaction energy: -4 ± 1 kcal/mol

Reactant: CC1=NO[C@@H]2[C@@H](C)[C@H]12
Product: CC1=CC1/C(C)=N\O
Barrier: 84 ± 1 kcal/mol
Reaction energy: +32 ± 1 kcal/mol

Reactant: CC1=NO[C@@H]2[C@@H](C)[C@H]12
Product: C/C(N=O)=C1/CC1C
Barrier: 100 ± 1 kcal/mol
Reaction energy: +33 ± 1 kcal/mol

Reactant: CC1=NO[C@@H]2[C@@H](C)[C@H]12
Product: C[C@@H]1C=C1[C@H](C)N=O
Barrier: 108 ± 1 kcal/mol
Reaction energy: +54 ± 1 kcal/mol


Reactant: CCC(N)(C#CN)CO
Product: C=C.NC=C=C(N)CO
Barrier: 58 ± 1 kcal/mol
Reaction energy: +23 ± 1 kcal/mol

Reactant: CCC(N)(C#CN)CO
Product: C#CN.CCC(=N)CO
Barrier: 58 ± 1 kcal/mol
Reaction energy: +19 ± 1 kcal/mol

Reactant: CCC(N)(C#CN)CO
Product: CC[C@@]12CO[C@H](N)[C-]1[NH2+]2
Barrier: 66 ± 1 kcal/mol
Reaction energy: +28 ± 1 kcal/mol

Reactant: CCC(N)(C#CN)CO
Product: N[C@@H]1CC[C@]2(CO)[NH2+][C-]12
Barrier: 71 ± 2 kcal/mol
Reaction energy: +24 ± 1 kcal/mol

Reactant: CCC(N)(C#CN)CO
Product: CCC1(N)C/C1=C(/N)O
Barrier: 73 ± 1 kcal/mol
Reaction energy: -4 ± 1 kcal/mol

Reactant: CCC(N)(C#CN)CO
Product: CCC1(N)CO/C1=C/N
Barrier: 75 ± 1 kcal/mol
Reaction energy: -6 ± 1 kcal/mol

Reactant: CCC(N)(C#CN)CO
Product: CCC(N)(C=C=N)CO
Barrier: 76 ± 1 kcal/mol
Reaction energy: -10 ± 1 kcal/mol

Reactant: CCC(N)(C#CN)CO
Product: C=O.CCC(N)C#CN
Barrier: 94 ± 1 kcal/mol
Reaction energy: +24 ± 1 kcal/mol

Reactant: CCC(N)(C#CN)CO
Product: CC.N=C(C#CN)CO
Barrier: 101 ± 1 kcal/mol
Reaction energy: +14 ± 1 kcal/mol


Reactant: C[C@@H]1NP[C@H](C)O1
Product: C=CNPC(C)O
Barrier: 60 ± 1 kcal/mol
Reaction energy: +15 ± 1 kcal/mol

Reactant: C[C@@H]1NP[C@H](C)O1
Product: C/C=P/NC(C)O
Barrier: 67 ± 1 kcal/mol
Reaction energy: +6 ± 1 kcal/mol

Reactant: C[C@@H]1NP[C@H](C)O1
Product: C=CPNC(C)O
Barrier: 68 ± 1 kcal/mol
Reaction energy: +12 ± 1 kcal/mol

Reactant: C[C@@H]1NP[C@H](C)O1
Product: C/C=P\NC(C)O
Barrier: 69 ± 1 kcal/mol
Reaction energy: +8 ± 1 kcal/mol